Lowest calculated barriers found (electronic energies, gas phase; products apart; closed-shell steps only)

{
  "reactant": "O=CC(=C=S)C1CS1",
  "reactions_ev": [
    {
      "product": "O=CC1=CCSC1=S",
      "barrier": 0.94,
      "reaction_energy": -1.24,
      "error": 0.02,
      "type": "[1,3] shift of a group"
    },
    {
      "product": "O=CSCC=C=C=S",
      "barrier": 1.96,
      "reaction_energy": 0.46,
      "error": 0.03
    },
    {
      "product": "O=C/C(C=S)=C/C=S",
      "barrier": 1.98,
      "reaction_energy": 0.05,
      "error": 0.03
    },
    {
      "product": "O=CC(=C=S)CC=S",
      "barrier": 2.2,
      "reaction_energy": 0.06,
      "error": 0.02
    },
    {
      "product": "C=C(S)C(=C=S)C=O",
      "barrier": 2.59,
      "reaction_energy": 0.06,
      "error": 0.09
    }
  ]
}

* * *

{
  "reactant": "C=C(O)C(CC)CCC",
  "reactions_ev": [
    {
      "product": "CCCC(CC)C(C)=O",
      "barrier": 2.52,
      "reaction_energy": -0.48,
      "error": 0.02,
      "type": "[1,3] hydrogen shift"
    },
    {
      "product": "C=C.CCC/C=C(/C)O",
      "barrier": 2.61,
      "reaction_energy": 1.08,
      "error": 0.02,
      "type": "loss of ethylene"
    },
    {
      "product": "C=C=O.CCCCCC",
      "barrier": 3.86,
      "reaction_energy": 0.74,
      "error": 0.02,
      "type": "loss of ketene"
    }
  ]
}

* * *

{
  "reactant": "CP(C)CCCl",
  "reactions_ev": [
    {
      "product": "C=CP(C)C.Cl",
      "barrier": 2.57,
      "reaction_energy": 0.82,
      "error": 0.02,
      "type": "loss of hydrogen chloride"
    },
    {
      "product": "C=C.CP(C)Cl",
      "barrier": 2.97,
      "reaction_energy": 0.35,
      "error": 0.02,
      "type": "loss of ethylene"
    },
    {
      "product": "C=PC.CCCl",
      "barrier": 4.22,
      "reaction_energy": 1.26,
      "error": 0.02
    }
  ]
}